Calculated start, saddle point and product (gas phase, no zero-point energy; ±0.6 kcal/mol)

CCO/N=C(/C=O)CO → CC=O.N=C(C=O)CO (loss of acetaldehyde)

Start (Å)
C -1.024 2.090 1.830
C 0.139 1.156 1.621
O -0.116 0.438 0.404
N 0.976 -0.349 0.102
C 0.784 -1.040 -0.963
C 1.949 -1.878 -1.329
O 1.964 -2.595 -2.303
C -0.474 -1.040 -1.785
O -1.604 -1.430 -1.030
H -0.881 2.653 2.749
H -1.108 2.794 1.004
H -1.957 1.535 1.911
H 0.237 0.437 2.433
H 1.080 1.694 1.511
H 2.808 -1.794 -0.646
H -0.361 -1.758 -2.591
H -0.608 -0.045 -2.218
H -1.698 -0.786 -0.324

Saddle point (Å), 59.8 kcal/mol above the start
C -0.709 1.812 2.309
C -0.628 0.536 1.492
O -1.465 0.437 0.474
N 0.792 0.756 -0.726
C 0.905 -0.379 -1.234
C 1.794 -1.437 -0.616
O 2.102 -2.436 -1.205
C -0.036 -0.810 -2.352
O -1.121 -1.445 -1.727
H 0.090 1.848 3.047
H -0.625 2.673 1.650
H -1.665 1.861 2.826
H -0.536 -0.388 2.083
H 0.408 0.583 0.927
H 2.145 -1.208 0.402
H 0.462 -1.542 -2.983
H -0.331 0.064 -2.933
H -1.478 -0.838 -1.058

Product (Å), -21.2 kcal/mol from the start
C -1.613 2.213 1.478
C -1.550 0.769 1.113
O -2.139 0.281 0.172
N 1.345 0.392 0.116
C 1.304 -0.651 -0.621
C 2.324 -1.741 -0.450
O 2.461 -2.660 -1.215
C 0.232 -0.849 -1.657
O -0.723 -1.770 -1.170
H -0.613 2.633 1.362
H -2.315 2.740 0.839
H -1.893 2.318 2.526
H -0.916 0.135 1.752
H 2.119 0.319 0.782
H 2.977 -1.615 0.436
H 0.673 -1.281 -2.554
H -0.214 0.117 -1.894
H -1.351 -1.263 -0.639

Bond lengths, start to saddle to product (Å; atoms in order): C2–H14 1.09, 1.18, 3.71; O3–N4 1.38, 2.57, 3.49; N4–H14 2.48, 1.71, 1.02


CC1=C([SiH3])CC1C → C=C([SiH3])/C(C)=C/C (ring opening)

Start (Å)
C 0.299 -1.860 -0.886
C -0.023 -0.486 -0.424
C 0.675 0.666 -0.317
Si 2.414 1.132 -0.725
C -0.524 1.425 0.255
C -1.313 0.085 0.129
C -1.814 -0.520 1.426
H 0.116 -2.585 -0.089
H -0.334 -2.144 -1.729
H 1.341 -1.942 -1.192
H 2.438 2.274 -1.663
H 3.101 -0.015 -1.352
H 3.160 1.526 0.488
H -0.895 2.244 -0.360
H -0.407 1.772 1.283
H -2.119 0.131 -0.609
H -2.634 0.066 1.840
H -1.009 -0.547 2.164
H -2.170 -1.539 1.278

Saddle point (Å), 35.6 kcal/mol above the start
C 0.560 -1.812 -0.108
C 0.042 -0.409 -0.136
C 0.741 0.782 -0.223
Si 2.318 1.185 -1.105
C -0.123 1.714 0.440
C -1.321 -0.030 0.064
C -2.294 -0.843 0.865
H 0.711 -2.152 0.919
H -0.123 -2.509 -0.591
H 1.525 -1.866 -0.612
H 2.115 2.412 -1.904
H 2.702 0.076 -2.003
H 3.440 1.433 -0.176
H -0.224 2.750 0.121
H -0.366 1.537 1.476
H -1.750 0.603 -0.699
H -3.209 -0.287 1.059
H -1.872 -1.159 1.819
H -2.572 -1.747 0.315

Product (Å), -3.1 kcal/mol from the start
C 0.807 -1.255 0.747
C -0.128 -0.228 0.172
C 0.488 1.081 -0.161
Si 2.105 1.148 -1.095
C -0.100 2.235 0.192
C -1.431 -0.435 -0.078
C -2.229 -1.671 0.193
H 1.365 -0.838 1.585
H 0.287 -2.145 1.091
H 1.542 -1.569 0.001
H 2.416 2.560 -1.390
H 2.005 0.384 -2.356
H 3.211 0.566 -0.306
H 0.324 3.195 -0.073
H -1.022 2.242 0.763
H -1.975 0.379 -0.544
H -3.078 -1.438 0.838
H -1.648 -2.453 0.674
H -2.637 -2.077 -0.733

Bond lengths, start to saddle to product (Å; atoms in order): C5–C6 1.56, 2.15, 3.00